Isomers, calculated energies in kcal/mol (gas phase, electronic energies; best shapes found; from a machine-learned potential, ±0.6 kcal/mol)

CCC(=O)/C(C=S)=N\N < CCC1=C(N=N)SCO1 < CCC(=C=NN)OC=S < CCC#CN(N)SC=O < CCC1=C=N[NH2+]C([S-])O1
0, 11, 33, 46, 74